Calculated reactions, lowest barriers found (gas phase, no zero-point energy; products apart; from a machine-learned potential)

From C=C/C=C(/C#CC)C(=O)Br
* CC#CC(=C=O)/C=C\CBr, ΔE = +45 ± 3 kJ/mol; activation energy 127 ± 3 kJ/mol
* CC#CC1(Br)C=CCC1=O, ΔE = -24 ± 3 kJ/mol; activation energy 159 ± 3 kJ/mol
* C=C=C/C(C#CC)=C(\O)Br, ΔE = +121 ± 3 kJ/mol; activation energy 200 ± 3 kJ/mol
* CC=C=C(C(=O)Br)C1C=C1, ΔE = +146 ± 3 kJ/mol; activation energy 418 ± 3 kJ/mol
From C=C/C=C(\C=O)OC
* COC1=COCC=C1, ΔE = +17 ± 1 kJ/mol; activation energy 116 ± 1 kJ/mol
* COC1(C=O)C=CC1, ΔE = +64 ± 1 kJ/mol; activation energy 145 ± 1 kJ/mol
* C=C=C/C(=C\O)OC, ΔE = +99 ± 1 kJ/mol; activation energy 197 ± 1 kJ/mol
* C/C=C\C1(C=O)CO1, ΔE = +32 ± 1 kJ/mol; activation energy 334 ± 2 kJ/mol
* C=CC#CC=O.CO, ΔE = +150 ± 1 kJ/mol; activation energy 341 ± 1 kJ/mol
From C=C/C=C(\C=O)CC(C)=O
* CC(=O)CC1=COCC=C1, ΔE = +1 ± 2 kJ/mol; activation energy 109 ± 2 kJ/mol
* C/C=C\C(=C=O)CC(C)=O, ΔE = +21 ± 2 kJ/mol; activation energy 147 ± 2 kJ/mol
* C=C=C/C(=C\O)CC(C)=O, ΔE = +90 ± 2 kJ/mol; activation energy 188 ± 2 kJ/mol
* CC(=O)CC1C=CCC1=O, ΔE = -75 ± 2 kJ/mol; activation energy 200 ± 2 kJ/mol
* CC(=O)CC1=CO[C@H]2C[C@@H]12, ΔE = +50 ± 2 kJ/mol; activation energy 245 ± 9 kJ/mol
* C=C[C@H]1O[C@]2(C)CC1=CO2, ΔE = +258 ± 2 kJ/mol; activation energy 263 ± 2 kJ/mol
* C=C=O.C=CCC(=C)C=O, ΔE = +134 ± 2 kJ/mol; activation energy 320 ± 2 kJ/mol
From C=C/C=C(\C=O)OC(C)=O
* CC(=O)OC1=COCC=C1, ΔE = +5 ± 2 kJ/mol; activation energy 103 ± 2 kJ/mol
* C/C=C\C(=C=O)OC(C)=O, ΔE = +31 ± 2 kJ/mol; activation energy 156 ± 2 kJ/mol
* CC(=O)OC1CC=CC1=O, ΔE = -92 ± 2 kJ/mol; activation energy 162 ± 2 kJ/mol
* C=C=C/C(=C\O)OC(C)=O, ΔE = +92 ± 2 kJ/mol; activation energy 187 ± 2 kJ/mol
* C=C=O.C=CCC(=O)C=O, ΔE = +138 ± 2 kJ/mol; activation energy 293 ± 2 kJ/mol
* CC(=O)C/C=C\C(=O)C=O, ΔE = +9 ± 2 kJ/mol; activation energy 341 ± 9 kJ/mol
From C=C/C=C(\C=O)c1ccccc1
* C1=CC(c2ccccc2)=COC1, ΔE = -9 ± 2 kJ/mol; activation energy 95 ± 2 kJ/mol
* C1=C[C@]2(c3ccccc3)O[C@@H]2C1, ΔE = +26 ± 2 kJ/mol; activation energy 214 ± 9 kJ/mol
From C=C/C=C\C(=O)S(C)(=O)=O
* CS(=O)(=O)C1=CC=CCO1, ΔE = +17 ± 3 kJ/mol; activation energy 119 ± 3 kJ/mol